Calculated relative energies of isomers, kcal/mol (gas phase, no zero-point energy; best shapes found; ±0.6 kcal/mol)

CC(C)(Cl)CCCS  0.0
CC(C)(CCl)CCS  3.4
CC(CCl)CCCS  4.6